[1,5] hydrogen shift, calculated barrier (gas phase, no zero-point energy; closed-shell steps only)

(barrier; kcal/mol)
N/C=C(\Cl)SC1=C=C=CC1 → N/C=C(\Cl)SC1=CCC#C1: 25.9 ± 2.1
CSC#C/C=C\O → CSC=C=CC=O: 36.1 ± 0.5
C=C(C)/C(O)=C(/C)N → CC(=N)C(O)=C(C)C: 39.6 ± 0.6
CC=C=C(C#CP)NC → C/C=C\C(=C=C=P)NC: 42.3 ± 0.6
CCC1=CCNC(Cl)=C1F → CCC1=C(F)C(Cl)=NCC1: 44.4 ± 0.7
NC1=C(N)CCC=C1 → NC1=CC=CCC1N: 45.5 ± 0.6
CC1=C=C(N)CN=C1 → Cc1cncc(N)c1: 46.5 ± 0.6
C=C=C(Cl)C(=C)F → C#C/C(Cl)=C(\C)F: 51.4 ± 0.5
C=C(/N=C(\C)[SiH2]C)OC=N → C=C(/N=C(/C)OC=N)[SiH2]C: 57.6 ± 0.7
CC(C)C(O)=C=C=CN → CC(C)=C(O)C#CCN: 59.2 ± 0.6
CC=C=C=CCC(C)C → CCC#C/C=C/C(C)C: 63.4 ± 0.4
CC1=C=NC(CN)=C(S)N1 → Cc1cnc(CN)c(S)n1: 74.5 ± 0.7
CC(=N)C1=NCCC1C → C/C(N)=C1\N=CCC1C: 84.1 ± 0.6
C=c1nc(N)/c(=C(/C)Cl)s1 → C=C1NC(N)=C(C(=C)Cl)S1: 95.7 ± 0.7
Cc1n[nH]oc1=O → Cc1nnoc1O: 109.0 ± 0.5